Easiest reactions found, calculated (gas phase, electronic energies; relative to separate molecules; ±0.9 kcal/mol)

Reactions of N#CCc1ccccn1.[CH2-][S+](C)C

| product | barrier (kcal/mol) | reaction energy (kcal/mol) |
|---|---|---|
| C[S+](C)CC1C=C[CH-]N=C1CC#N | 24.5 | +16.3 |